Calculated reaction energies (electronic energies, gas phase; reactants and products apart; closed-shell steps only; machine-learned potential)

reactant: CCO[C@@H](CO)[C@H](C)CO
product: C=C(OCC)C(C)CO.O
reaction energy: +6.8 ± 0.4 kcal/mol

reactant: CCO[C@@H](CO)[C@H](C)CO
product: C=O.CCOCC(C)CO
reaction energy: +21.3 ± 0.4 kcal/mol

* * *

reactant: C=C(C)/C=C/C(C=O)C(N)=O
product: C=C(C)C/C=C\C(N)=O.[C-]#[O+]
reaction energy: +3.2 ± 0.8 kcal/mol

* * *

reactant: C=CN(C)C.COCOCB(O)O
product: COCOCB(O)OCCN(C)C
reaction energy: -8.9 ± 0.9 kcal/mol

* * *

reactant: COCOCNC(C)=O.F
product: C=NC(C)=O.COCO.F
reaction energy: +25.1 ± 0.7 kcal/mol

reactant: COCOCNC(C)=O.F
product: COCOCNC(C)(O)F
reaction energy: +2.9 ± 0.7 kcal/mol

reactant: COCOCNC(C)=O.F
product: CC(=O)F.COCOCN
reaction energy: +6.5 ± 0.7 kcal/mol

reactant: COCOCNC(C)=O.F
product: CC(=O)NCOCF.CO
reaction energy: +4.4 ± 0.7 kcal/mol

reactant: COCOCNC(C)=O.F
product: CC(=O)NCOCO.CF
reaction energy: +2.8 ± 0.7 kcal/mol

* * *

reactant: CC(N)/C=C/S.CC1=NCP1Br
product: C[C@@H]1N([C@@H](C=S)[C@@H](C)N)CP1Br
reaction energy: -12.3 ± 0.8 kcal/mol

reactant: CC(N)/C=C/S.CC1=NCP1Br
product: C[C@@H](N)[C@H](C=S)N1CP(Br)[C@H]1C
reaction energy: -11.2 ± 0.8 kcal/mol

reactant: CC(N)/C=C/S.CC1=NCP1Br
product: C/C(N)=C/[C@@H](S)[C@]1(C)NCP1Br
reaction energy: -24.0 ± 0.8 kcal/mol

reactant: CC(N)/C=C/S.CC1=NCP1Br
product: C/C=N/CP(Br)S/C=C/C(C)N
reaction energy: -32.2 ± 0.8 kcal/mol

* * *

reactant: COCOCC(F)F.N
product: COCN.OCC(F)F
reaction energy: -0.5 ± 0.6 kcal/mol

reactant: COCOCC(F)F.N
product: COCO.NCC(F)F
reaction energy: -3.3 ± 0.6 kcal/mol

reactant: COCOCC(F)F.N
product: CN.OCOCC(F)F
reaction energy: +0.4 ± 0.6 kcal/mol